Calculated relative energies of isomers, kcal/mol (gas phase, no zero-point energy; best shapes found; from a machine-learned potential)

| isomer | energy |
|---|---|
| CCC/C(S)=C/N | 0.0 |
| CCCC(S)C=N | 2.2 ± 0.5 |
| CCCC(S)[C]N | 33.3 ± 0.5 |

---

| isomer | energy |
|---|---|
| CC(=C=C=S)NC=O | 0.0 |
| CC#CC(=S)OC=N | 18.9 ± 0.6 |
| C=C=C=C(S)OC=N | 36.4 ± 0.6 |

---

| isomer | energy |
|---|---|
| CC[C@H]1O[Si@@H](C)OC1=S | 0.0 |
| CC[C@H]1O[Si@H](C)OC1=S | 0.5 ± 0.6 |
| C/C=C/C(=S)OC[SiH2]O | 49.4 ± 0.6 |
| C/C=C\C(=S)OC[SiH2]O | 53.8 ± 0.6 |
| CCC1O[SiH2]COC1=S | 54.7 ± 0.6 |
| CC[C@H](C=S)O[Si@H]1CO1 | 56.2 ± 0.6 |
| CCC1=C(S)OC[SiH2]O1 | 60.8 ± 0.6 |
| C=[SiH]OC(CC)C(=O)S | 69.9 ± 0.6 |
| CCC(=C=S)O[SiH2]CO | 80.2 ± 0.6 |
| CC[C@H]1O[SiH2]C=[O+][C@H]1[S-] | 109.8 ± 2.1 |
| CC[C@H]1O[SiH2]C=[O+][C@@H]1[S-] | 110.9 ± 2.1 |

---

| isomer | energy |
|---|---|
| C=C(C)C(=O)C(F)(F)Cl | 0.0 |
| CC1=C(C(F)(F)Cl)OC1 | 25.3 ± 0.6 |
| C/C(CF)=C1\OC1(F)Cl | 34.3 ± 0.6 |